Computed barriers for different R in [R]CC(=O)ON=CC(=O)OC (gas phase, no zero-point energy; lowest routes found; ±3 kJ/mol)

R = methyl: CCC(=O)O/N=C/C(=O)OC → CCC(=O)O.COC(=O)C#N

barrier, kJ/mol
COC(=O)/C=N/OC(C)=O → CC(=O)O.COC(=O)C#N: 148
COC(=O)/C=N/OC(=O)CF → COC(=O)C#N.O=C(O)CF: 149
COC(=O)/C=N/OC(=O)CS(C)=O → COC(=O)C#N.CS(=O)CC(=O)O: 149
CCC(=O)O/N=C/C(=O)OC → CCC(=O)O.COC(=O)C#N: 151
COC(=O)/C=N/OC(=O)CNC(C)=O → CC(=O)NCC(=O)O.COC(=O)C#N: 156